Calculated reactions, lowest barriers found (electronic energies, gas phase; reactants and products apart; closed-shell steps only; from a machine-learned potential)

product, barrier, reaction energy (kcal/mol)

Reactions of COCC(C#N)C(=O)OC
C=C(C#N)C(=O)OC.CO	52.6 ± 0.7	13.6 ± 0.7
COCC1(C(=O)OC)C=N1	80.5 ± 2.1	38.5 ± 0.7
CO/C=C/C#N.CO[C]O	87.3 ± 0.7	61.6 ± 0.7
C.COC(=O)C(C#N)C=O	91.6 ± 2.1	3.6 ± 0.7
C=O.COCC([C]O)C#N	108.3 ± 0.7	84.7 ± 0.7

Reactions of C#CC(O)CCOC
C#C/C=C/COC.O	72.7 ± 0.3	12.2 ± 0.3
C=C1OC1CCOC	81.6 ± 0.3	3.4 ± 0.3
C#C.COCCC=O	83.0 ± 0.3	17.7 ± 0.3
C#CC=O.CCOC	97.3 ± 0.4	18.5 ± 0.3
C=C1[C@H](O)[C@H]1COC	107.7 ± 0.3	8.2 ± 0.3

Reactions of COC(C#N)CC(C)C
C=O.CC(C)CC=C=N	64.1 ± 0.7	34.8 ± 0.6
CC(C)CC1[C]NCO1	81.7 ± 0.6	31.9 ± 0.6
[CH2-][OH+]C(C#N)CC(C)C	90.9 ± 0.6	88.1 ± 0.6
CO[C@H]1C[C@H](C)CC1=N	97.7 ± 0.6	-0.6 ± 0.6
CO[C@H]1C(=N)[C@@H]1C(C)C	115.1 ± 0.6	39.0 ± 0.6

Reactions of CSC(C#N)CCC(C)=O
C=S.CC(=O)CCC=C=N	57.0 ± 0.7	52.4 ± 0.7
CSC1=C=NC(C)(O)CC1	58.4 ± 0.7	46.1 ± 0.7
C=CC(C)=O.CSC=C=N	69.1 ± 0.7	50.6 ± 0.7
C=C(O)CCC(C#N)SC	71.4 ± 0.7	13.0 ± 0.7
CSC(C#N)C/C=C(/C)O	74.6 ± 0.7	11.4 ± 0.7
CSC1CC=C(C)OC1=N	83.4 ± 0.7	7.7 ± 0.7

Reactions of C/C=C\OC(C)(C)/C(C)=C/Br
CC(C)=C(C)[C@H](Br)[C@@H](C)C=O	34.3 ± 0.8	-15.6 ± 0.8

Reactions of C/C(Cl)=C\NO.O=Cc1ccon1
C[C@](Cl)(/C=N/O)[C@H]1CC(C=O)=NO1	28.3 ± 0.9	-21.1 ± 0.9
C[C@](Cl)(C=N)[C@@H]1C(C=O)=NO[C@H]1O	52.4 ± 2.2	-51.3 ± 0.9

Reactions of C=C(C)/C(N=O)=N/SCF
C=C(C)C#N.O=NSCF	35.0 ± 2.2	-7.7 ± 2.1
C=C1CON=C1NSCF	60.1 ± 2.1	-22.7 ± 2.1

Reactions of C1=NOC[Si]2(CS2)O1
C1O[Si]12CS2.N=C=O	67.9 ± 0.7	-5.1 ± 0.6
[C-]#[N+]OC[Si]1(O)CS1	70.9 ± 0.6	29.6 ± 0.6
[C]1NOC[Si]2(CS2)O1	72.7 ± 0.6	32.6 ± 0.6
CS[Si]1=CON=CO1	83.9 ± 0.6	30.2 ± 0.6

Reactions of CCC(=O)CS.Cl[C@]12C=C[C@H]1S2
C/C=C(/CS)O[C@H]1C[C@]2(Cl)S[C@H]12	30.3 ± 0.8	-19.5 ± 0.8

Reactions of O=C(O)CCO[N+](=O)[O-]
O=CCC(=O)O.O=NO	45.2 ± 0.7	-16.7 ± 0.6
C=CC(=O)O.O=[N+]([O-])O	46.4 ± 0.6	16.1 ± 0.6
C=C.O=C(O)O[N+](=O)[O-]	75.5 ± 0.6	27.9 ± 0.6

Reactions of CC(=C=C(C)/C(Br)=C\S)CO
C/C(=C\C(C)=C(\Br)C=S)CO	18.1 ± 0.8	-12.6 ± 0.8
C=O.CC#CC(C)/C(Br)=C\S	49.0 ± 0.8	24.8 ± 0.8

Reactions of C=C/C=C/OC.CSCO[N+](=O)[O-]
CO/C=C/C1CON(OCSC)O1	36.2 ± 0.9	-4.3 ± 0.9